Calculated reaction energies (gas phase, no zero-point energy; products in contact)

**[NH2+]=CCF**

| product | reaction energy (kcal/mol) | kind |
|---|---|---|
| NC[CH+]F | 51.2 ± 0.3 | [1,2] hydrogen shift |
| FC1C[NH2+]1 | 18.9 ± 0.3 |  |
| C=C=[NH2+].F | 21.9 ± 0.3 | loss of hydrogen fluoride |
| [NH3+]/C=C/F | 12.7 ± 0.3 | [1,3] hydrogen shift |
| [H][H].[NH+]#CCF | 56.4 ± 0.3 | loss of hydrogen |
| C#[NH+].CF | 35.6 ± 0.3 | loss of fluoromethane |

* * *

**CC(=[NH2+])C=O**

| product | reaction energy (kcal/mol) | kind |
|---|---|---|
| C=C(N)C=[OH+] | 15.4 ± 0.3 | [1,4] hydrogen shift |
| CC(N)C#[O+] | 15.7 ± 0.3 | [1,2] hydrogen shift |
| C=C([NH3+])C=O | 5.2 ± 0.3 |  |

* * *

**CC(=O)CCC(=[NH2+])C1CC1**

| product | reaction energy (kcal/mol) | kind |
|---|---|---|
| CC(=[OH+])CCC(N)=C1CC1 | 39.5 ± 0.7 | [1,6] hydrogen shift |
| CC1=CCC([NH3+])(C2CC2)O1 | 14.2 ± 0.7 |  |

* * *

**[NH2+]=C(CCl)c1cccs1**

| product | reaction energy (kcal/mol) | kind |
|---|---|---|
| N=C(CCl)c1ccc[sH+]1 | 47.6 ± 0.7 | [1,4] hydrogen shift |
| N=C(CCl)C1=[S+]C=CC1 | 39.3 ± 0.6 | [1,4] hydrogen shift |
| [NH3+]/C(=C/Cl)c1cccs1 | 22.5 ± 0.6 | [1,3] hydrogen shift |
| N/C(=C\Cl)C1=[S+]CC=C1 | 22.1 ± 0.6 | [1,5] hydrogen shift |
| CCl.N=C=C1C=CC=[S+]1 | 30.0 ± 0.6 | loss of chloromethane |